Computed activation energies (gas phase, no zero-point energy; relative to separate molecules)

C#CC(C)(C)C.FB(F)F

| product | barrier (kJ/mol) |
|---|---|
| CC(C)(C)/C(F)=C/B(F)F | 117 ± 3 |
| CC(C)(C)/C(=C/F)B(F)F | 148 ± 3 |
| CC(C)(C)C#CB(F)F.F | 190 ± 3 |

* * *

C#CC(F)F.FB(F)F

| product | barrier (kJ/mol) |
|---|---|
| F/C=C(\B(F)F)C(F)F | 154 ± 3 |
| FB(F)/C=C(\F)C(F)F | 158 ± 3 |
| F.FB(F)C#CC(F)F | 218 ± 3 |
| FB(F)/C=C(/F)C(F)F | 270 ± 3 |
| F/C=C(/B(F)F)C(F)F | 350 ± 3 |

* * *

C#CCN.FB(F)F

| product | barrier (kJ/mol) |
|---|---|
| NC/C(F)=C/B(F)F | 123 ± 2 |
| NC/C(=C/F)B(F)F | 150 ± 2 |
| F[B-](F)(F)C1=C[NH2+]C1 | 159 ± 3 |
| F.NCC#CB(F)F | 198 ± 2 |
| [NH2+]=C/C=C\[B-](F)(F)F | 258 ± 2 |
| NC/C(=C\F)B(F)F | 332 ± 2 |

* * *

C#Cc1ccc(Cl)cc1.C1=CCC=C1

| product | barrier (kJ/mol) |
|---|---|
| Clc1ccc(C2=C[C@H]3C=C[C@@H]2C3)cc1 | 87 ± 4 |
| C#CC1=C[C@H]2[C@@H]3C=C[C@@H](C3)[C@@]2(Cl)C=C1 | 136 ± 4 |
| Clc1ccc(/C=C/C2C=CC=C2)cc1 | 147 ± 4 |
| C#C[C@H]1C=CC(Cl)=C[C@@H]1C1C=CC=C1 | 212 ± 4 |

* * *

C#CBr.C1=CCC=C1

| product | barrier (kJ/mol) |
|---|---|
| BrC1=C[C@H]2C=C[C@@H]1C2 | 82 ± 2 |
| C=C(Br)C1C=CC=C1 | 140 ± 2 |
| Br/C=C/C1C=CC=C1 | 141 ± 2 |

* * *

C#CSC.C1=CCC=C1

| product | barrier (kJ/mol) |
|---|---|
| CSC1=C[C@H]2C=C[C@@H]1C2 | 83 ± 3 |
| C=C(SC)C1C=CC=C1 | 133 ± 3 |

* * *

C#CC(=C)C.C1=CCC=C1

| product | barrier (kJ/mol) |
|---|---|
| C=C(C)C1=C[C@H]2C=C[C@@H]1C2 | 95 ± 2 |
| C#CC(C)(C)C1C=CC=C1 | 131 ± 2 |
| C=C(C)C(=C)C1=CCC=C1 | 314 ± 2 |

* * *

C#CC(C)=O.C1=CCC=C1

| product | barrier (kJ/mol) |
|---|---|
| CC(=O)C1=C[C@H]2C=C[C@@H]1C2 | 71 ± 2 |
| C#C[C@]1(C)O[C@H]2C=C[C@@H]1C2 | 93 ± 2 |
| CC(=O)/C=C/C1C=CC=C1 | 133 ± 2 |

* * *

C#CCC.C1=CCC=C1

| product | barrier (kJ/mol) |
|---|---|
| CCC1=C[C@H]2C=C[C@@H]1C2 | 94 ± 2 |
| CC/C=C/C1C=CC=C1 | 152 ± 2 |
| C#CCCC1C=CCC1 | 234 ± 2 |
| CCC#CC1CC=CC1 | 355 ± 2 |

* * *

C#CCc1ccccc1.C1=CCC=C1

| product | barrier (kJ/mol) |
|---|---|
| C1=C[C@H]2C[C@@H]1C=C2Cc1ccccc1 | 94 ± 2 |
| C=C(Cc1ccccc1)C1C=CC=C1 | 146 ± 2 |

* * *

C#C.C1=CCC=C1

| product | barrier (kJ/mol) |
|---|---|
| C1=C[C@@H]2C=C[C@H]1C2 | 91 ± 1 |
| C=CC1C=CC=C1 | 147 ± 1 |

* * *

C#Cc1ccc(N)cc1.C1=CCC=C1

| product | barrier (kJ/mol) |
|---|---|
| C#C[C@]12C=CC(N)=C[C@H]1[C@H]1C=C[C@@H]2C1 | 148 ± 4 |